Computed reactant, transition state and product (gas phase, no zero-point energy; from a machine-learned potential, ±0.6 kcal/mol)

CCC[C@@](C)(O)[C@H](C)Br → CC/C=C(\C)C(C)Br.O (loss of water)

Start (Å)
C 1.07 2.12 2.41
C 0.21 1.68 1.24
C 0.52 0.25 0.83
C -0.13 -0.20 -0.48
C -1.63 0.05 -0.50
O 0.51 0.59 -1.49
C 0.25 -1.66 -0.78
C -0.12 -2.16 -2.16
Br -0.54 -2.89 0.53
H 2.13 2.10 2.15
H 0.83 3.14 2.72
H 0.93 1.47 3.27
H 0.37 2.34 0.39
H -0.84 1.77 1.52
H 1.60 0.14 0.70
H 0.22 -0.44 1.63
H -2.07 -0.33 -1.43
H -2.12 -0.46 0.33
H -1.82 1.11 -0.44
H -0.04 0.57 -2.28
H 1.32 -1.77 -0.62
H 0.38 -1.55 -2.92
H -1.20 -2.12 -2.33
H 0.20 -3.19 -2.29

Saddle point (Å), 67.5 kcal/mol above the start
C 1.13 2.04 2.39
C -0.02 1.41 1.61
C 0.45 0.23 0.79
C -0.33 -0.34 -0.24
C -1.53 0.36 -0.79
O 1.21 0.38 -1.51
C -0.08 -1.77 -0.60
C -0.38 -2.21 -2.01
Br -1.24 -2.77 0.65
H 1.90 2.40 1.70
H 0.79 2.87 2.99
H 1.60 1.31 3.05
H -0.46 2.17 0.96
H -0.80 1.10 2.30
H 1.20 0.61 -0.16
H 1.04 -0.50 1.35
H -1.79 0.00 -1.78
H -2.37 0.17 -0.11
H -1.35 1.43 -0.83
H 1.47 0.72 -2.38
H 0.93 -2.04 -0.30
H 0.23 -1.63 -2.69
H -1.43 -2.08 -2.26
H -0.14 -3.27 -2.12

Product (Å), 8.6 kcal/mol from the start
C 1.47 2.20 1.62
C 0.09 1.54 1.52
C 0.18 0.12 1.07
C -0.62 -0.51 0.20
C -1.79 0.11 -0.50
O 1.31 0.72 -2.08
C -0.35 -1.96 -0.11
C -0.35 -2.30 -1.58
Br -1.72 -3.06 0.79
H 1.97 2.22 0.65
H 1.39 3.22 1.99
H 2.11 1.64 2.31
H -0.54 2.12 0.86
H -0.38 1.57 2.51
H 1.07 0.58 -1.16
H 0.98 -0.46 1.53
H -1.56 0.31 -1.55
H -2.65 -0.56 -0.46
H -2.08 1.05 -0.04
H 1.93 1.44 -2.08
H 0.58 -2.27 0.37
H 0.40 -1.70 -2.10
H -1.32 -2.11 -2.03
H -0.11 -3.36 -1.72

Changing bonds at start, saddle and product (Å; atoms numbered as listed): C3-H15 1.09, 1.27, 2.45; C4-O6 1.43, 2.11, 3.24; O6-H15 2.49, 1.38, 0.96